Isomers by computed energy, eV (electronic energies, gas phase; best shapes found; from a machine-learned potential, ±0.03 eV)

isomer,energy
C=C=C1C[Si](N)(S)C/C1=N\C,0.00
C=NC1=C(C[SiH](N)S)C(=C)C1,0.51
C=C=C1C[Si@H](S)N[C@]1(C)N=C,0.61
C=C=C(C[SiH](N)S)C(=C)N=C,1.04